Calculated start, saddle point and product (gas phase, electronic energies; ±1.8 kJ/mol)

CN(O)/C=C/O → C/[N+]([O-])=C/CO ([1,4] hydrogen shift)

Reactant (Å):
C -1.8 0.6 -0.1
N -0.8 -0.3 -0.5
O -0.2 0.1 -1.7
C 0.2 -0.5 0.5
C 1.5 -0.5 0.3
O 2.4 -0.7 1.3
H -1.4 1.6 0.0
H -2.3 0.3 0.8
H -2.6 0.6 -0.9
H 0.3 1.0 -1.5
H -0.2 -0.7 1.5
H 2.0 -0.4 -0.7
H 3.2 -0.9 1.0

Transition state (Å), 125 kJ/mol above it:
C -2.0 0.5 -0.1
N -0.7 0.0 -0.4
O -0.1 0.5 -1.5
C 0.2 -0.5 0.4
C 1.5 -0.3 0.0
O 2.5 -0.3 1.1
H -1.9 1.6 -0.1
H -2.3 0.1 0.8
H -2.7 0.3 -0.9
H 1.0 0.7 -0.9
H -0.1 -0.7 1.4
H 1.8 -0.9 -0.9
H 3.1 -1.0 0.9

Product (Å), at -30 kJ/mol:
C -2.1 0.5 -0.1
N -0.7 0.3 -0.5
O -0.4 0.6 -1.7
C 0.2 -0.2 0.4
C 1.6 -0.3 -0.0
O 2.3 -0.8 1.1
H -2.3 1.6 -0.3
H -2.3 0.2 0.9
H -2.7 -0.1 -0.8
H 2.0 0.7 -0.4
H -0.2 -0.4 1.4
H 1.6 -1.0 -0.9
H 3.2 -0.9 0.8

Changing bonds at start, saddle and product (Å; atoms numbered as listed): O3–H10 0.97, 1.26, 2.64; C5–H10 2.63, 1.45, 1.09